Calculated reactions, lowest barriers found (electronic energies, gas phase; products apart; closed-shell steps only; ±1.6 kJ/mol)

CCC(C)C(O)(O)CC
1. CCC(=O)C(C)CC.O; ΔE = 25 kJ/mol   barrier 189 kJ/mol  (loss of water)
2. CCC(=O)O.CCCC; ΔE = -10 kJ/mol   barrier 340 kJ/mol
3. C=CCC.CC[C]O.O; ΔE = 372 kJ/mol   barrier 447 kJ/mol
4. CC=C(O)O.CCCC; ΔE = 102 kJ/mol   barrier 476 kJ/mol

* * *

CO/C=C/C#CC#CO
1. CO/C=C/C1=C=C1[C]O; ΔE = 225 kJ/mol   barrier 242 kJ/mol  (ring closure (ring of 3))